Calculated reactions, lowest barriers found (gas phase, no zero-point energy; products apart, ions in contact; closed-shell steps only; from a machine-learned potential)

Reactions of CC(=O)C[CH+]c1ccccc1
→ CC(=O)C1CC12C=C[CH+]C=C2: barrier 155 ± 2 kJ/mol; ΔE 39 ± 2 kJ/mol
Reactions of NOC(F)(Br)C#CO
→ Br.NOC(F)=C=C=O: barrier 98 ± 3 kJ/mol; ΔE -46 ± 3 kJ/mol  (loss of hydrogen bromide)
→ NO/C(F)=C(\Br)[C]O: barrier 169 ± 2 kJ/mol; ΔE 61 ± 2 kJ/mol  ([1,2] shift of a group)
→ F.NOC(Br)=C=C=O: barrier 190 ± 2 kJ/mol; ΔE -56 ± 2 kJ/mol  (loss of hydrogen fluoride)
Reactions of CC1=C[C@]2(C)C[C@H](C1)C[C@@H]2O
→ CC1=C[C@@]2(C)C=C[C@@H](C1)C2.O: barrier 314 ± 2 kJ/mol; ΔE 73 ± 2 kJ/mol  (loss of water)
→ C=CCC(O)/C(C)=C\C(=C)C: barrier 347 ± 2 kJ/mol; ΔE 168 ± 2 kJ/mol
→ CC1=C[C@@](C)(C=O)C[C@@H](C)C1: barrier 350 ± 2 kJ/mol; ΔE 19 ± 2 kJ/mol
→ CC1=C[C@H](C)C[C@@H](CC=O)C1: barrier 353 ± 2 kJ/mol; ΔE 29 ± 2 kJ/mol
→ CC1=C[C@@](C)([C@H](C)O)CC=C1: barrier 456 ± 2 kJ/mol; ΔE 53 ± 2 kJ/mol
Reactions of C#CB(O)NN=C
→ C#CB1NNCO1: barrier 210 ± 2 kJ/mol; ΔE 28 ± 2 kJ/mol
→ C=NNB1OC1=C: barrier 303 ± 2 kJ/mol; ΔE 131 ± 2 kJ/mol
→ C#CB(N)O.C#N: barrier 307 ± 2 kJ/mol; ΔE -55 ± 2 kJ/mol  (loss of hydrogen cyanide)
→ C#C.C=NNB=O: barrier 319 ± 2 kJ/mol; ΔE 167 ± 2 kJ/mol  (loss of acetylene)
→ C#CCN1NB1O: barrier 326 ± 2 kJ/mol; ΔE 150 ± 2 kJ/mol
→ C#CB(O)/N=N/C: barrier 352 ± 2 kJ/mol; ΔE 93 ± 2 kJ/mol  ([1,3] hydrogen shift)
Reactions of CS(=O)(=O)[CH+]c1ccccc1
→ C[CH+]c1ccccc1.O=S=O: barrier 140 ± 3 kJ/mol; ΔE -123 ± 3 kJ/mol  (loss of sulfur dioxide)
→ CS(=O)(O)=[C+]c1ccccc1: barrier 233 ± 3 kJ/mol; ΔE 168 ± 3 kJ/mol  ([1,3] hydrogen shift)
→ C=S(=O)=O.[CH2+]c1ccccc1: barrier 245 ± 9 kJ/mol; ΔE 97 ± 3 kJ/mol
→ CS(=O)(=O)[C@H]1[C+]2C=C[C@@H]3[C@H]2[C@@H]31: barrier 417 ± 3 kJ/mol; ΔE 303 ± 3 kJ/mol
Reactions of C=CC(ON)/C(C)=C\C
→ C/C=C(C)\C=C\C.N=O: barrier 167 ± 3 kJ/mol; ΔE 76 ± 3 kJ/mol
→ C=CC(=O)/C(C)=C\C.N: barrier 276 ± 3 kJ/mol; ΔE -161 ± 3 kJ/mol  (loss of ammonia)
Reactions of C=NCB(C)C(C)O
→ C=[N+]1C[B-](C)(O)C1C: barrier 114 ± 2 kJ/mol; ΔE -40 ± 2 kJ/mol
→ C=NCC(C)B(C)O: barrier 130 ± 2 kJ/mol; ΔE -182 ± 2 kJ/mol
→ C=CO.C=NCBC: barrier 156 ± 2 kJ/mol; ΔE 127 ± 2 kJ/mol
→ C.C=NCB1OC1C: barrier 195 ± 2 kJ/mol; ΔE 20 ± 2 kJ/mol  (loss of methane)
→ CC(O)B1CCNC1: barrier 196 ± 2 kJ/mol; ΔE -30 ± 2 kJ/mol
→ C.C=N/C=B\C(C)O: barrier 261 ± 2 kJ/mol; ΔE 219 ± 2 kJ/mol  (loss of methane)
→ C=CB(C)CN=C.O: barrier 283 ± 2 kJ/mol; ΔE 43 ± 2 kJ/mol  (loss of water)
Reactions of C/C=C/C(=S)CCF
→ CC1C=C(CCF)S1: barrier 127 ± 2 kJ/mol; ΔE 19 ± 2 kJ/mol  (ring closure (ring of 4))
→ C=CC(=S)/C=C/C.F: barrier 253 ± 2 kJ/mol; ΔE 49 ± 2 kJ/mol  (loss of hydrogen fluoride)
→ CC/C=C1/SC1CF: barrier 281 ± 9 kJ/mol; ΔE 48 ± 2 kJ/mol
→ C[C@H]1CCC(=S)[C@H]1F: barrier 387 ± 3 kJ/mol; ΔE -50 ± 2 kJ/mol
→ C[C@H]1CC(=S)C[C@@H]1F: barrier 394 ± 2 kJ/mol; ΔE -67 ± 2 kJ/mol